Loss of ethane: 10 computed examples (gas phase, electronic energies; products apart; closed-shell steps only; machine-learned potential, ±0.03 eV)

reaction energy in eV
CCBB(C)SC(C)(C)F>>CB1BCC(C)(F)S1.CC  +0.35
CCS[Si@@H](C)[C@@H](C)CC>>CC.CCC(C)[Si](C)=S  +0.46
CC[C@@]1(S)C=C[C@H](S)C1>>CC.S=C1C=CC(S)C1  +0.58
CC[Si](C)(O)CC>>C/C=[Si](\C)O.CC  +2.28
CCC(N)(CCO)NC>>C/N=C(\N)CCO.CC  +0.23
CC[Si](C)(O)CC>>C=[Si](O)CC.CC  +2.28
C=C=C(CC)C(=N)CC>>C=C=C(C#N)CC.CC  +0.43
CCC(C)(N)CB(O)CO>>CC.CC(=N)CB(O)CO  +0.73
CCC(N)CCCN>>CC.N/C=C/CCN  +0.80
CCN(N)C(C)C(Cl)=C=O>>CC.CC(N=N)C(Cl)=C=O  +0.54